Calculated reactions, lowest barriers found (electronic energies, gas phase; relative to separate molecules)

C[C@H]1CC[C@@]2(C=CP2)C1
- CC1CC/C(=C/C=P)C1: activation energy 1.06 ± 0.03 eV; ΔE = -0.25 ± 0.03 eV
- CC(C)CCC1=CC=P1: activation energy 3.22 ± 0.03 eV; ΔE = +1.48 ± 0.03 eV
- C[C@H]1CC[C@@]2(CC=P2)C1: activation energy 3.79 ± 0.09 eV; ΔE = -0.08 ± 0.03 eV

C=C1[C]N(Br)O1.C=N/N=C(\C)S
- C=NN(C(C)=S)C1C(=C)ON1Br: activation energy 0.08 ± 0.04 eV; ΔE = -2.85 ± 0.04 eV
- C=N/N=C(\C)SC1C(=C)ON1Br: activation energy 0.28 ± 0.04 eV; ΔE = -2.82 ± 0.04 eV

CCC1=CC1=O.ClCOCCBr
- CC[C@H](C=C=O)[C@@H](Br)COCCl: activation energy 1.91 ± 0.04 eV; ΔE = -1.96 ± 0.04 eV
- CCC(Cl)(C=C=O)COCCBr: activation energy 2.63 ± 0.04 eV; ΔE = -1.85 ± 0.04 eV
- CCC1=C[C@]1(O)[C@@H](Br)COCCl: activation energy 2.90 ± 0.04 eV; ΔE = -0.51 ± 0.04 eV